Easiest reactions found, calculated (gas phase, no zero-point energy; relative to separate molecules; closed-shell steps only)

C=CCC#CO.NOC(=O)Cl

| product | barrier (eV) | reaction energy (eV) |
|---|---|---|
| C=CCC(=C=O)C(O)(Cl)ON | 0.73 ± 0.03 | -1.53 ± 0.03 |
| NOC(Cl)OC/C=C/C#CO | 2.23 ± 0.03 | 0.21 ± 0.03 |
| C=CCC(=C=O)OC(Cl)ON | 2.41 ± 0.04 | -0.55 ± 0.03 |

NSC1=CC1SN

| product | barrier (eV) | reaction energy (eV) |
|---|---|---|
| NS[C]/C=C/SN | 1.05 ± 0.02 | 0.11 ± 0.02 |
| NSC1(SN)C=C1 | 1.86 ± 0.02 | 0.14 ± 0.02 |
| N/C=C(\C=S)SN | 2.51 ± 0.02 | -2.19 ± 0.02 |

NNCOC1CS1

| product | barrier (eV) | reaction energy (eV) |
|---|---|---|
| NNCOCC=S | 2.21 ± 0.02 | 0.26 ± 0.02 |
| NNCO/C=C/S | 2.30 ± 0.02 | 0.23 ± 0.02 |
| C=C(S)OCNN | 2.80 ± 0.09 | 0.17 ± 0.02 |
| [NH3+]N[CH-]OC1CS1 | 2.92 ± 0.02 | 2.79 ± 0.02 |